Lowest calculated barriers found (gas phase, no zero-point energy; reactants and products apart; closed-shell steps only)

Reactions of C#CC(=C)OC.C=C=C1CCN1
* C=C1C=C=C(OC)CC12CCN2, activation energy 22.0 ± 0.8 kcal/mol, reaction energy -41.1 ± 0.8 kcal/mol  ([4+2] cycloaddition)

---

Reactions of CNNC(=O)O/C(C)=C\N
* C/C(O)=C/N.CNN=C=O, activation energy 56.1 ± 0.7 kcal/mol, reaction energy 26.8 ± 0.7 kcal/mol
* C/C(=C/N)OC(=N)O.C=N, activation energy 63.3 ± 0.7 kcal/mol, reaction energy 12.3 ± 0.7 kcal/mol
* CNNC(=O)OC(C)[C]N, activation energy 65.8 ± 0.7 kcal/mol, reaction energy 29.7 ± 0.7 kcal/mol  ([1,2] hydrogen shift)
* C=C=CN.CNNC(=O)O, activation energy 80.8 ± 0.7 kcal/mol, reaction energy 30.9 ± 0.7 kcal/mol
* C/C(=C/N)OC(N)=O.C=N, activation energy 82.1 ± 0.7 kcal/mol, reaction energy -5.0 ± 0.7 kcal/mol

---

Reactions of C=C1CCNN1.N#C/C(Br)=C/F
* N#CC(Br)(CF)CC1=NNCC1, activation energy 25.1 ± 0.9 kcal/mol, reaction energy -40.2 ± 0.8 kcal/mol  (addition)

---

Reactions of CN1COC(F)=N1
* C[N+]1=COC(F)[N-]1, activation energy 59.7 ± 0.6 kcal/mol, reaction energy 7.2 ± 0.5 kcal/mol  (hydrogen shift)
* C=[N+]1COC(F)[N-]1, activation energy 73.1 ± 0.5 kcal/mol, reaction energy 12.2 ± 0.5 kcal/mol  ([1,4] hydrogen shift)
* C=NCOC(=N)F, activation energy 77.9 ± 0.5 kcal/mol, reaction energy -16.4 ± 0.5 kcal/mol

---

Reactions of NC1=C(ON=S)CCN1
* [NH-]C1=C(ON=S)CC[NH2+]1, activation energy 58.3 ± 0.6 kcal/mol, reaction energy 35.6 ± 0.6 kcal/mol  ([1,3] hydrogen shift)
* [NH3+]C1=C(ON=S)CC[N-]1, activation energy 65.9 ± 0.7 kcal/mol, reaction energy 48.7 ± 0.6 kcal/mol  ([1,3] hydrogen shift)

---

Reactions of C=C=CC(=O)CF
* C=C1C=C(CF)O1, activation energy 40.1 ± 0.5 kcal/mol, reaction energy 14.3 ± 0.5 kcal/mol  (ring closure (ring of 4))
* C=C=C=C(O)CF, activation energy 64.3 ± 0.5 kcal/mol, reaction energy 18.4 ± 0.5 kcal/mol  ([1,3] hydrogen shift)
* C=C=C/C(O)=C\F, activation energy 68.0 ± 0.5 kcal/mol, reaction energy 9.9 ± 0.5 kcal/mol  ([1,3] hydrogen shift)

---

Reactions of CCN(C)BON
* C=[N+](B[O-])CC.N, activation energy 61.0 ± 2.1 kcal/mol, reaction energy -4.9 ± 0.5 kcal/mol  (loss of ammonia)
* C=C.CNBON, activation energy 85.5 ± 0.5 kcal/mol, reaction energy 21.0 ± 0.5 kcal/mol  (loss of ethylene)

---

Reactions of CS/N=C1/SNN1Cl
* CS/N=C(\N=N)SCl, activation energy 19.7 ± 2.1 kcal/mol, reaction energy -31.5 ± 0.6 kcal/mol
* CS/N=C1\N=NS1.Cl, activation energy 20.8 ± 2.1 kcal/mol, reaction energy -15.8 ± 0.6 kcal/mol  (loss of hydrogen chloride)
* C/[S+]=N/C1(Cl)[N-]NS1, activation energy 22.2 ± 2.1 kcal/mol, reaction energy 18.7 ± 2.1 kcal/mol  ([1,2] shift of a group)
* CS/N=C(Cl)/N=[NH+]\[S-], activation energy 23.2 ± 0.6 kcal/mol, reaction energy -27.4 ± 0.6 kcal/mol
* CSN=C=S.N=NCl, activation energy 27.6 ± 2.1 kcal/mol, reaction energy -17.6 ± 0.6 kcal/mol  (retro-[2+2] cycloaddition)

---

Reactions of COC(O)CCCF
* CO.O=CCCCF, activation energy 45.9 ± 0.6 kcal/mol, reaction energy 13.8 ± 0.6 kcal/mol  (loss of methanol)
* C=CCC(O)OC.F, activation energy 62.9 ± 0.6 kcal/mol, reaction energy 11.9 ± 0.6 kcal/mol  (loss of hydrogen fluoride)
* CO/C=C/CCF.O, activation energy 68.6 ± 0.6 kcal/mol, reaction energy 17.9 ± 0.6 kcal/mol  (loss of water)
* CO.O/C=C\CCF, activation energy 71.9 ± 0.6 kcal/mol, reaction energy 21.2 ± 0.6 kcal/mol  (loss of methanol)
* CCCF.COC=O, activation energy 84.6 ± 0.6 kcal/mol, reaction energy 0.5 ± 0.6 kcal/mol
* C.O=C(O)CCCF, activation energy 90.5 ± 2.1 kcal/mol, reaction energy -19.1 ± 0.6 kcal/mol  (loss of methane)

---

Reactions of CCC(OC)/C(C)=N\OO
* CCC(OC)/C(C)=[NH+]\O[O-], activation energy 46.0 ± 0.7 kcal/mol, reaction energy 35.8 ± 0.7 kcal/mol  ([1,3] hydrogen shift)

---

Reactions of C=CC(O)(Cl)OC
* C=CC(=O)OC.Cl, activation energy 13.2 ± 0.5 kcal/mol, reaction energy -8.6 ± 0.5 kcal/mol  (loss of hydrogen chloride)
* C=CC(=O)Cl.CO, activation energy 44.5 ± 0.5 kcal/mol, reaction energy 5.1 ± 0.5 kcal/mol  (loss of methanol)
* CO[C@]1(O)C[C@@H]1Cl, activation energy 46.5 ± 0.5 kcal/mol, reaction energy 13.4 ± 0.5 kcal/mol
* C/C=C(/O)Cl.C=O, activation energy 52.6 ± 0.5 kcal/mol, reaction energy 15.8 ± 0.5 kcal/mol  (loss of formaldehyde)
* CO[C@]1(Cl)O[C@H]1C, activation energy 66.3 ± 0.5 kcal/mol, reaction energy 11.3 ± 0.5 kcal/mol
* CO[C@]1(Cl)O[C@@H]1C, activation energy 69.6 ± 0.5 kcal/mol, reaction energy 11.2 ± 0.5 kcal/mol

---

Reactions of C=C(Cl)/C(=C\F)N1CC=C1C
* C=C/C(C)=N/C(=C/F)C(=C)Cl, activation energy 27.2 ± 0.8 kcal/mol, reaction energy -17.6 ± 0.8 kcal/mol  (ring opening)
* C=C/C(C)=N\C(=C\F)C(=C)Cl, activation energy 28.1 ± 0.8 kcal/mol, reaction energy -17.5 ± 0.8 kcal/mol  (ring opening)
* CC1=NCC1CC(Cl)=C=CF, activation energy 46.4 ± 0.8 kcal/mol, reaction energy 1.4 ± 0.8 kcal/mol  ([3,3] sigmatropic shift)